O=C/C=C/C(F)F with 5 partners: lowest computed barriers found (gas phase, no zero-point energy; relative to the pair in contact; products in contact; machine-learned potential, ±3 kJ/mol)

- cyanide → N#CC(/C=C\[O-])C(F)F (barrier 17 kJ/mol, reaction energy -98 kJ/mol)
- borohydride → B.[O-]/C=C\CC(F)F (barrier 53 kJ/mol, reaction energy 37 kJ/mol)
- methaniminium → FC(F)C1C=COC[NH2+]1 (barrier 91 kJ/mol, reaction energy -66 kJ/mol)
- chloride → O=CCC=C(F)F.[Cl-] (barrier 120 kJ/mol, reaction energy 12 kJ/mol)
- acetylium → CC(=[OH+])C(C=C=O)C(F)F (barrier 153 kJ/mol, reaction energy -60 kJ/mol)